Computed reactions and their energies (gas phase, electronic energies; products apart; closed-shell steps only; from a machine-learned potential)

C[C:1](OC1(Cl)CC1)([NH2:2])[Cl:3] → C[C:1](OC1(Cl)CC1)=[NH:2].[ClH:3] (loss of hydrogen chloride): broken C1–Cl3, N2–H4; formed Cl3–H4; reaction energy 11.9 ± 0.7 kcal/mol

C[C:1](Cl)([NH2:2])[O:3][C:4]1([Cl:5])CC1 → C1C[C:4]1=[O:3].C[C:1](Cl)=[NH:2].[ClH:5] (fragmentation): broken C1–O3, N2–H6, C4–Cl5; formed Cl5–H6; reaction energy 31.5 ± 0.6 kcal/mol

N[C:2](Cl)([CH3:1])[O:3][C:4]1([Cl:5])CC1 → C1C[C:4]1=[O:3].N[C:2](Cl)=[CH2:1].[ClH:5] (fragmentation): broken C1–H6, C2–O3, C4–Cl5; formed Cl5–H6; reaction energy 41.0 ± 0.6 kcal/mol

CC(N)(Cl)O[C:1]1([Cl:2])[CH2:3][CH2:4]1 → CC(N)(Cl)O[C:1]([CH2:3][Cl:2])=[CH2:4] (rearrangement): broken C1–Cl2, C3–C4; formed Cl2–C3; reaction energy -7.0 ± 0.6 kcal/mol

ClC1(O[C:2]([CH3:1])([NH2:3])[Cl:4])CC1 → ClC1(O[C:2](=[CH2:1])[NH2:3])CC1.[ClH:4] (loss of hydrogen chloride): broken C1–H5, C2–Cl4, N3–H6; formed N3–H5, Cl4–H6; reaction energy 18.1 ± 0.6 kcal/mol

---

C=C[C@@H]1CCC[C@H:1]([O:2][N:3]=O)C1 → C=CC1CCC[C:1](=[O:2])C1.O=[NH:3] (fragmentation): broken C1–H4, O2–N3; formed N3–H4; reaction energy 10.2 ± 2.1 kcal/mol

O=[N:2][O:1][C@H]1CCC[C@@H]([CH:3]=[CH2:4])C1 → O=[N:2][CH2:4][C@@H:3]1[C@@H]2CCC[C@@H](C2)[O:1]1 (rearrangement): broken O1–N2; formed O1–C3, N2–C4; reaction energy -9.7 ± 0.8 kcal/mol

C=C[C@@H]1CCC[C@H:1]([O:3]N=[O:4])[CH2:2]1 → C=CC1CCC[CH:1]=[CH:2]1.N(=[O:3])[OH:4] (fragmentation): broken C1–O3, C2–H5; formed O4–H5; reaction energy 19.6 ± 0.8 kcal/mol

C=C[C@@H]1CC[CH2:1][C@H:2]([O:3]N=[O:4])C1 → C=CC1CC[CH:1]=[CH:2]C1.N(=[O:3])[OH:4] (fragmentation): broken C1–H5, C2–O3; formed O4–H5; reaction energy 18.6 ± 0.8 kcal/mol

O=NO[C@@H]1C[C@H]([CH:2]=[CH2:3])C[CH2:1]C1 → O=NO[C@@H]1C[C@H]2C[C@@H:1](C1)[CH2:3][CH2:2]2 (rearrangement): broken C1–H4; formed C1–C3, C2–H4; reaction energy -12.4 ± 0.8 kcal/mol